Calculated reaction path (electronic energies, gas phase; machine-learned potential, ±0.03 eV)

COC(C#CCBr)CBr → BrCC=C=CCBr.C=O (loss of formaldehyde)

17
reactant, positions in Å
C -1.74 0.73 1.20
O -1.83 -0.56 0.59
C -0.89 -0.88 -0.41
C 0.49 -0.51 -0.06
C 1.62 -0.21 0.21
C 2.98 0.16 0.54
Br 3.46 -0.42 2.34
C -1.28 -0.39 -1.80
Br -0.99 1.50 -2.13
H -2.42 0.70 2.04
H -0.73 0.92 1.56
H -2.04 1.52 0.52
H -0.94 -1.97 -0.47
H 3.70 -0.32 -0.12
H 3.13 1.23 0.53
H -2.34 -0.58 -1.96
H -0.69 -0.91 -2.55

17
transition state, 1.92 eV above the reactant
C -1.28 0.66 1.19
O -1.77 -0.23 0.39
C -0.69 -1.11 -0.77
C 0.59 -0.75 -0.42
C 1.10 0.05 0.42
C 2.37 0.59 0.92
Br 2.73 -0.05 2.74
C -1.30 -0.70 -2.07
Br -0.91 1.14 -2.53
H -1.31 0.43 2.26
H 0.08 0.56 1.05
H -1.37 1.71 0.90
H -1.01 -2.11 -0.46
H 3.20 0.25 0.31
H 2.37 1.67 1.00
H -2.38 -0.79 -2.02
H -0.91 -1.31 -2.89

17
product, +0.08 eV relative to the reactant
C -2.75 0.68 0.67
O -3.40 -0.10 0.02
C -0.21 -1.17 -0.61
C 0.50 -0.44 0.21
C 1.22 0.30 1.02
C 2.69 0.47 0.84
Br 3.66 -0.28 2.37
C -0.85 -0.71 -1.88
Br -0.48 1.15 -2.29
H -2.51 0.50 1.73
H 0.75 0.82 1.85
H -2.36 1.61 0.22
H -0.36 -2.22 -0.37
H 3.05 -0.04 -0.04
H 2.97 1.52 0.82
H -1.93 -0.79 -1.82
H -0.49 -1.28 -2.73

Bond lengths, start to saddle to product (Å; atoms in order): C1–H11 1.09, 1.37, 3.69; O2–C3 1.41, 1.81, 3.43; C5–H11 2.93, 1.29, 1.08